Easiest reactions found, calculated (electronic energies, gas phase; relative to separate molecules; products apart, ions in contact; closed-shell steps only; machine-learned potential)

product, barrier, reaction energy (kcal/mol)

**C=CCC(C)=[NH2+]**
CC1=[NH+]C(C)C1	45.6 ± 0.4	4.5 ± 0.4
[CH2+]/C=C\C(C)N	51.4 ± 0.4	47.1 ± 0.4
CC1=[NH+]CCC1	57.2 ± 0.4	-18.2 ± 0.4
C=C1CCC[NH2+]1	64.8 ± 0.6	1.6 ± 0.4
C=C/C=C(\C)[NH3+]	78.1 ± 0.4	15.6 ± 0.4
C=CC.CC#[NH+]	90.6 ± 0.4	32.1 ± 0.4

---

**ClOC1=C=NOOCC1**
N#CC(=O)CC[O+]=O.[Cl-]	7.3 ± 0.6	-43.5 ± 2.1

---

**C=C(C)C(F)(CC)SC#N**
CC/C(F)=C(\C)CN=C=S	26.4 ± 0.7	-4.5 ± 0.7
C=C(C)/C(F)=C\C.N=C=S	46.7 ± 0.7	15.9 ± 0.7
CC/C(F)=C(\C)CC1=NS1	51.7 ± 2.1	29.1 ± 0.7
C=C(C)/C(=C/C)SC#N.F	62.3 ± 0.7	11.7 ± 0.7
C=C1CC(=N)SC1(F)CC	72.1 ± 0.7	-8.4 ± 0.7

---

**C[C@@H]1C[Si@@H](O)[C@]1(S)CO**
C=C(S)C(C)C[SiH](O)O	24.3 ± 0.6	-36.9 ± 0.6
C[C@@H]1C[Si@@H](O)CC1=S.O	44.2 ± 0.6	-6.9 ± 0.6
CC(C)[C@@]1(S)C[OH+][Si@@H]1[O-]	63.2 ± 0.6	15.3 ± 0.6
CC(C)C1(CO)[SH+][SiH]1[O-]	64.8 ± 0.6	18.3 ± 0.6
C[C@H](C[SiH]=O)[C@@H](S)CO	66.8 ± 0.6	22.6 ± 0.6

---

**C=C(CNC)NC**
C=C(C)NC.C=N	60.6 ± 0.5	16.6 ± 0.5
C/N=C(/C)CNC	67.2 ± 0.5	1.5 ± 0.5
[CH-]=C(CNC)[NH2+]C	79.0 ± 0.5	72.0 ± 0.5

---

**C[Si@@]12C[C@@H]1N2.O=C=CC(F)=S**
C[Si]12CC1[NH+]2C(=O)/C=C(\F)[S-]	-1.3 ± 0.8	-10.1 ± 0.8
C=C[NH+]1/C(=C/C(F)=S)O[Si-]1C	1.0 ± 0.8	-32.4 ± 0.8
C=CN1[C@@]2(/C=C(\F)S)O[Si@@]12C	37.4 ± 0.8	-41.3 ± 0.8

---

**CC(C)(O)C(C)([OH2+])c1ccco1**
CC(C)([OH2+])C(C)(O)c1ccco1	1.6 ± 0.5	-4.7 ± 0.5

---

**C/C(F)=C\SS.CC(S)=C(N)N**
CC(=S)C(N)(N)C(C)(F)CSS	19.6 ± 0.9	-17.6 ± 0.8
C[C@@](F)(CSS)[C@](C)([S-])C(N)=[NH2+]	19.9 ± 0.8	-22.8 ± 0.8
C[C@@](F)(C=S)[C@](C)(S)C(N)=[NH2+].[SH-]	20.5 ± 0.9	5.8 ± 0.9
CC(=S)C(N)(N)[C@@H](SS)[C@H](C)F	21.7 ± 0.8	-17.7 ± 0.8
C[C@@](F)(CSS)[C@](C)(S)C(=N)N	33.1 ± 0.9	-29.1 ± 0.9
C/C(S)=C(/N)NC(C)(F)CSS	44.3 ± 0.9	-23.9 ± 0.8

---

**C[C@@H](O)[C@H](C)C(C)(C)F**
C=C(C)[C@@H](C)[C@@H](C)O.F	58.0 ± 0.6	16.1 ± 0.6
CC(C)=C(C)C(C)O.F	62.5 ± 0.6	17.0 ± 0.6
C=CC(C)C(C)(C)F.O	72.0 ± 0.6	14.3 ± 0.6
C/C=C(/C)C(C)(C)F.O	75.0 ± 0.6	14.8 ± 0.6
C.CC(C=O)C(C)(C)F	93.0 ± 0.6	10.8 ± 0.6
C.C=C(F)[C@@H](C)[C@@H](C)O	96.4 ± 2.1	22.4 ± 0.6
C=C(C)F.CCC(C)O	117.4 ± 0.7	25.4 ± 0.6

---

**CC(C)=C=C1COCO1**
C=O.CC(C)=C1CC1=O	57.4 ± 0.4	26.1 ± 0.4
C=C(C)C#CCOCO	69.4 ± 0.4	8.8 ± 0.4
C=C(C=C(C)C)OC=O	69.5 ± 0.4	-29.4 ± 0.4
C=C(C)C#COCOC	90.1 ± 0.5	26.3 ± 0.4
COC(=C=C(C)C)C=O	90.3 ± 2.1	-0.9 ± 0.4

---

**NC1COCC1=C=C=C=O**
N=CCOCC#CC=C=O	41.9 ± 0.7	9.7 ± 0.7
NC1=C(C#CC=O)COC1	58.7 ± 0.7	-14.3 ± 0.7
NC1COC=C1C1=CC1=O	64.2 ± 0.7	-5.7 ± 0.7
N=CCOCC=C=C=C=O	67.5 ± 2.1	15.6 ± 0.7
O=C1C#C[C@@H]2COC[C@H]2N1	69.0 ± 0.7	8.8 ± 0.7
C=C1C#CC(=O)OCC1N	76.4 ± 0.7	-1.5 ± 0.7

---

**C/C=C(/C)ON(C)C(=N)N**
C=NC(=N)N.CCC(C)=O	22.6 ± 2.1	-28.4 ± 0.7